Calculated reaction energies (gas phase, electronic energies; products apart; closed-shell steps only; ±0.6 kcal/mol)

**CN(C)C(=O)CCO**
* C=C(O)N(C)C.C=O, reaction energy 45.6 kcal/mol  (loss of formaldehyde)
* CN(C)C1(O)CCO1, reaction energy 27.5 kcal/mol
* CNC.O=C1CCO1, reaction energy 29.6 kcal/mol  (loss of dimethylamine)
* C[NH+](C)/C([O-])=C/CO, reaction energy 39.3 kcal/mol  ([1,3] hydrogen shift)
* C/N=C(\CCO)OC, reaction energy 20.1 kcal/mol  ([1,3] shift of a group)
* C=O.CC(=O)N(C)C, reaction energy 21.7 kcal/mol  (loss of formaldehyde)

**COCC(=O)N(C)CS**
* COCC(=O)[NH+](C)C[S-], reaction energy 32.6 kcal/mol  ([1,3] hydrogen shift)
* C=S.CNC(=O)COC, reaction energy 18.5 kcal/mol
* C=C(O)N(C)CS.C=O, reaction energy 28.8 kcal/mol  (loss of formaldehyde)
* CN1CSC1=O.COC, reaction energy 13.9 kcal/mol
* C=NCS.COCC=O, reaction energy 40.1 kcal/mol

**CCN(C)C(=O)CCC(C)=O**
* CCN(C)C1=CCC(C)(O)O1, reaction energy 20.9 kcal/mol
* CCN(C)/C(O)=C/CC(C)=O, reaction energy 22.2 kcal/mol  ([1,3] hydrogen shift)
* C/N=C(\O)CCC(C)=O.C=C, reaction energy 37.9 kcal/mol  (loss of ethylene)
* CC[NH+](C)/C([O-])=C/CC(C)=O, reaction energy 38.2 kcal/mol  ([1,3] hydrogen shift)
* C=C.CNC(=O)CCC(C)=O, reaction energy 20.6 kcal/mol  (loss of ethylene)
* C.CCN(C)C(=O)CC=C=O, reaction energy 30.7 kcal/mol  (loss of methane)

**CN(C)C(=O)CCC#N**
* CN(C)/C(O)=C/CC#N, reaction energy 23.9 kcal/mol  ([1,3] hydrogen shift)
* C[NH+](C)/C([O-])=C/CC#N, reaction energy 36.3 kcal/mol  ([1,3] hydrogen shift)
* CN1CC1(O)CCC#N, reaction energy 32.8 kcal/mol
* CN(C)C(=O)CC=C=N, reaction energy 28.9 kcal/mol
* CN(C)C(=O)C1CC1=N, reaction energy 38.2 kcal/mol
* CN(C)C1=NC(=O)CC1, reaction energy -3.8 kcal/mol